Loss of hydrogen chloride, calculated (gas phase, no zero-point energy; products apart; closed-shell steps only; ±3 kJ/mol)

(reaction energy, barrier; kJ/mol)
- CC1=C[C@H]2C[C@H]2[C@@]1(C)Cl → C=C1C(C)=C[C@H]2C[C@@H]12.Cl: +72, 157
- CC(C)(Cl)N=N → C=C(C)N=N.Cl: +86, 243
- C/C=C(\O)[C@H](O)[C@@H](C)Cl → C/C=C(O)/C(O)=C/C.Cl: +57, 255
- FC(F)(F)C=C=CCCl → C=C=C=CC(F)(F)F.Cl: +106, 311